Easiest reactions found, calculated (electronic energies, gas phase; products apart; from a machine-learned potential)

**C=C[C@](C)(Cl)[C@@H](N)F**
→ C=CC(C)(Cl)C=N.F: ΔE 17 ± 1 kcal/mol   barrier 45 ± 1 kcal/mol
→ C=CC(=C)C(N)F.Cl: ΔE 18 ± 1 kcal/mol   barrier 54 ± 1 kcal/mol
→ C=C/C(C)=C(/N)F.Cl: ΔE 16 ± 1 kcal/mol   barrier 57 ± 1 kcal/mol
→ C/C=C(\C)Cl.N=CF: ΔE 19 ± 1 kcal/mol   barrier 58 ± 1 kcal/mol
→ C=C=C(C)C(N)F.Cl: ΔE 30 ± 1 kcal/mol   barrier 65 ± 1 kcal/mol


**COC(P)(C=N)CN**
→ CO[C@]1(CN)P[C@H]1N: ΔE 0 ± 1 kcal/mol   barrier 37 ± 1 kcal/mol
→ CO.N=CC(=P)CN: ΔE 11 ± 1 kcal/mol   barrier 51 ± 1 kcal/mol
→ C=O.N/C=C(/P)CN: ΔE 8 ± 1 kcal/mol   barrier 54 ± 1 kcal/mol
→ NCC1(P)CNCO1: ΔE -13 ± 1 kcal/mol   barrier 91 ± 2 kcal/mol


**CCOc1ccc[nH]1**
→ C=C.O=C1CC=CN1: ΔE 12 ± 1 kcal/mol   barrier 46 ± 1 kcal/mol
→ CCOC1=NCC=C1: ΔE 3 ± 1 kcal/mol   barrier 47 ± 1 kcal/mol
→ CCOC1C=CC=N1: ΔE 17 ± 1 kcal/mol   barrier 53 ± 1 kcal/mol
→ CC[OH+]c1ccc[n-]1: ΔE 57 ± 1 kcal/mol   barrier 66 ± 1 kcal/mol
→ CC=O.c1cc[nH]c1: ΔE 6 ± 1 kcal/mol   barrier 112 ± 1 kcal/mol


**CC(C#CN=O)C(C)(C)N**
→ CC(C)=N.CC=C=C=NO: ΔE 5 ± 1 kcal/mol   barrier 33 ± 1 kcal/mol
→ CC(C)=N.CC=C=CN=O: ΔE 6 ± 1 kcal/mol   barrier 40 ± 1 kcal/mol
→ C=C(C)N.CC=C=CN=O: ΔE 10 ± 1 kcal/mol   barrier 49 ± 1 kcal/mol
→ CC(=C=C=NO)C(C)(C)N: ΔE -13 ± 1 kcal/mol   barrier 56 ± 1 kcal/mol
→ C.CC(=N)C(C)C#CN=O: ΔE 15 ± 1 kcal/mol   barrier 87 ± 2 kcal/mol


**C#CCC(=O)OCS**
→ C#CCC(=O)O.C=S: ΔE 18 ± 1 kcal/mol   barrier 30 ± 1 kcal/mol
→ C#CC=C=O.OCS: ΔE 36 ± 1 kcal/mol   barrier 74 ± 1 kcal/mol
→ SCOc1ccco1: ΔE -11 ± 1 kcal/mol   barrier 78 ± 1 kcal/mol
→ C=C=CC(=O)OCS: ΔE -4 ± 1 kcal/mol   barrier 83 ± 1 kcal/mol
→ SCOC1C=C=CO1: ΔE 61 ± 1 kcal/mol   barrier 89 ± 1 kcal/mol


**O=C(O)COC(=O)C[SiH3]**
→ C=C(O[SiH3])OCC(=O)O: ΔE 6 ± 1 kcal/mol   barrier 37 ± 1 kcal/mol
→ O=C1COC(O)(C[SiH3])O1: ΔE 10 ± 1 kcal/mol   barrier 43 ± 1 kcal/mol
→ O=CCOC(=O)C[SiH2]O: ΔE -17 ± 1 kcal/mol   barrier 59 ± 1 kcal/mol
→ O=C(O)CO/C(O)=C/[SiH3]: ΔE 24 ± 1 kcal/mol   barrier 69 ± 1 kcal/mol
→ O=C(C[SiH3])OC=C(O)O: ΔE 27 ± 1 kcal/mol   barrier 76 ± 1 kcal/mol